Computed reactions, easiest found (electronic energies, gas phase; products apart; ±0.6 kcal/mol)

N[C@H]1C[C@@H](Br)OCO1

| product | reaction energy (kcal/mol) | barrier (kcal/mol) | kind |
|---|---|---|---|
| Br.NC1C=COCO1 | 18.1 | 42.4 | loss of hydrogen bromide |
| N=CCC(Br)OCO | 7.4 | 54.8 |  |
| N/C=C/C(Br)OCO | 10.1 | 58.3 |  |
| BrC1C=COCO1.N | 15.9 | 68.9 | loss of ammonia |
| NC[C@H]1OCO[C@@H]1Br | 6.9 | 83.5 |  |
| NC(/C=C/Br)OCO | 14.8 | 84.8 |  |